Reactions found by calculation (electronic energies, gas phase; products apart; machine-learned potential, ±0.03 eV)

reactant: CS/C(C(F)C#N)=[N:1]\C[SH:2]
product: CS/C(C(F)C#N)=[NH+:1]\C[S-:2]
bonds: broken S2-H3; formed N1-H3
reaction energy: +1.28 eV
barrier: 1.60 eV

reactant: N#CC(F)/C(=N/[CH2:3]S)[S:2][CH3:1]
product: N#CC(F)C(/N=[CH:3]/S)=[S:2].[CH4:1]
bonds: broken C1-S2, C3-H4; formed C1-H4
reaction energy: +0.48 eV
barrier: 2.91 eV

reactant: N#CC(F)/C(=N/[CH2:3]S)[S:2][CH3:1]
product: N#CC(F)C(/N=[CH:3]\S)=[S:2].[CH4:1]
bonds: broken C1-S2, C3-H4; formed C1-H4
reaction energy: +0.53 eV
barrier: 2.99 eV

reactant: CS/C(=N\[CH2:1]S)[CH:2](C#N)[F:3]
product: CSC(/N=[CH:1]/S)=[CH:2]/C#N.[FH:3]
bonds: broken C1-H4, C2-F3; formed F3-H4
reaction energy: -0.04 eV
barrier: 3.83 eV